[R]C(C)Cl with ozone (addition): computed barriers for 5 substituents R (gas phase, electronic energies; relative to separate molecules; lowest routes found; machine-learned potential)

R = trimethylsilyl: CC(Cl)[Si](C)(C)C.O=[O+][O-] → CC(Cl)(OOO)[Si](C)(C)C

R,barrier / kJ/mol,reaction energy / kJ/mol
trimethylsilyl,77 ± 9,-202 ± 3
isopropenyl,89 ± 9,-196 ± 3
acetyl,92 ± 9,-197 ± 3
formyl,95 ± 9,-185 ± 2
acetamido,96 ± 9,-191 ± 3